C=C(C)C1CCC1 with 6 partners: lowest calculated barriers found (gas phase, electronic energies; relative to separate molecules; from a machine-learned potential, ±0.5 kcal/mol)

- vinyl alcohol → CC(C)(CC=O)C1CCC1 (barrier 27.7 kcal/mol, reaction energy -30.1 kcal/mol)
- ozone → CC1(C2CCC2)COOO1 (barrier 2.7 kcal/mol, reaction energy -58.5 kcal/mol)
- dimethylamine → CC(CN(C)C)C1CCC1 (barrier 52.5 kcal/mol, reaction energy -17.2 kcal/mol)
- methyl vinyl ether → C=C(CC(C)OC)C1CCC1 (barrier 39.2 kcal/mol, reaction energy -21.3 kcal/mol)
- methylborane → CBC(C)(C)C1CCC1 (barrier 1.1 kcal/mol, reaction energy -28.9 kcal/mol)
- phosphine → CC(C)(P)C1CCC1 (barrier 44.2 kcal/mol, reaction energy -23.1 kcal/mol)